[1,5] shift of a group: 6 computed examples (gas phase, electronic energies; closed-shell steps only; machine-learned potential)

(barrier, reaction energy; kJ/mol)
CC[C@H]1C=CC2=CC=C[C@@H]21 → CC[C@H]1C=CC2=C[C@@H]1C=C2: 308 ± 2, +230 ± 2
FC1C=CN=C1Br → FC1C=NC(Br)=C1: 271 ± 9, +8 ± 2
CCS/C=C1\C=CSN1 → CCSC1N/C1=C\C=S: 180 ± 3, +119 ± 3
C#C/C(=C\SN)C(=O)O → NC=C=C(C=S)C(=O)O: 285 ± 9, -22 ± 3
C=C(SC)/C(Cl)=C\CC → C=C/C(Cl)=C(\CC)SC: 300 ± 3, -2 ± 3
CP(C)[C@H]1C=CC2=CC=C[C@H]21 → CP(C)C1C=CC12C=CC=C2: 189 ± 3, +98 ± 3